Easiest reactions found, calculated (gas phase, no zero-point energy; products apart; closed-shell steps only; machine-learned potential)

Reactions of CCC(C)(N)[SiH2]F
  CCC(C)([NH3+])[SiH-]F   ΔE = 188 ± 2 kJ/mol, Ea = 238 ± 2 kJ/mol  ([1,3] hydrogen shift)
  C/C=C(/C)[SiH2]F.N   ΔE = 50 ± 2 kJ/mol, Ea = 272 ± 2 kJ/mol  (loss of ammonia)
  C=C(CC)[SiH2]F.N   ΔE = 54 ± 2 kJ/mol, Ea = 283 ± 2 kJ/mol  (loss of ammonia)
  C/C=C(\C)[SiH2]F.N   ΔE = 44 ± 2 kJ/mol, Ea = 293 ± 2 kJ/mol  (loss of ammonia)
  CC[C@]1(C)N[Si@H]1F.[H][H]   ΔE = 135 ± 2 kJ/mol, Ea = 304 ± 2 kJ/mol  (loss of hydrogen)
  C.CCC(=N)[SiH2]F   ΔE = 63 ± 2 kJ/mol, Ea = 328 ± 9 kJ/mol  (loss of methane)
  CC.CC(=N)[SiH2]F   ΔE = 71 ± 2 kJ/mol, Ea = 418 ± 2 kJ/mol  (loss of ethane)

* * *

Reactions of CCC(=S)C(C)(N)CC
  C/C=C(\C)N.CCC=S   ΔE = 98 ± 3 kJ/mol, Ea = 260 ± 3 kJ/mol
  C/C=C(\S)C(C)(N)CC   ΔE = 13 ± 3 kJ/mol, Ea = 267 ± 3 kJ/mol  ([1,3] hydrogen shift)
  C/C=C(\C)C(=S)CC.N   ΔE = 51 ± 3 kJ/mol, Ea = 287 ± 3 kJ/mol  (loss of ammonia)
  C=C.CCC(C)(N)C=S   ΔE = 126 ± 3 kJ/mol, Ea = 291 ± 9 kJ/mol  (loss of ethylene)
  CC.CCC1(C)NC1=S   ΔE = 139 ± 3 kJ/mol, Ea = 405 ± 3 kJ/mol  (loss of ethane)
  CC.CCC(=S)C(C)=N   ΔE = 62 ± 3 kJ/mol, Ea = 429 ± 3 kJ/mol  (loss of ethane)

* * *

Reactions of CCCC(=S)/C(F)=C(/C)N
  CCC/C(S)=C(\F)C(C)=N   ΔE = 33 ± 3 kJ/mol, Ea = 43 ± 3 kJ/mol  ([1,5] hydrogen shift)

* * *

Reactions of C/N=C(/O)C(=O)C(C)C
  CNC(=O)C(=O)C(C)C   ΔE = -76 ± 3 kJ/mol, Ea = 137 ± 3 kJ/mol  ([1,3] hydrogen shift)
  C=N/C(O)=C(\O)C(C)C   ΔE = 63 ± 3 kJ/mol, Ea = 189 ± 3 kJ/mol  ([1,5] hydrogen shift)